Lowest calculated barriers found (gas phase, no zero-point energy; relative to separate molecules; closed-shell steps only; from a machine-learned potential)

From CC/C=C/NS.CC1=NCN=C1

| product | barrier (kcal/mol) | reaction energy (kcal/mol) | kind |
|---|---|---|---|
| CC[C@@H](CNS)[C@H]1N=CN=C1C | 28 ± 1 | -22 ± 1 | addition |
| CC[C@@H](CNS)[C@@]1(C)C=NC=N1 | 29 ± 1 | -18 ± 1 | addition |
| C=C1C=NCN1C(CCC)NS | 42 ± 1 | -12 ± 1 | addition |

* * *

From CC[C@@]1(CN)C[C@@H]1C

| product | barrier (kcal/mol) | reaction energy (kcal/mol) | kind |
|---|---|---|---|
| C/C=C/C(CC)CN | 71 ± 2 | -6 ± 1 |  |
| C/C=C(\CN)C(C)C | 79 ± 2 | -5 ± 1 |  |
| C=CC(C)(CC)CN | 81 ± 2 | -4 ± 1 |  |
| CCCC1(CC)CN1 | 86 ± 1 | 3 ± 1 |  |

* * *

From CC1(F)CO1.Oc1ccco1

| product | barrier (kcal/mol) | reaction energy (kcal/mol) | kind |
|---|---|---|---|
| CC(O)(F)COc1ccco1 | 42 ± 1 | -32 ± 1 |  |
| C[C@@]1(F)O[C@H]1[C@@]1(O)C=CCO1 | 59 ± 1 | -13 ± 1 | addition |
| O[C@@]1(C[C@@]2(F)CO2)C=CCO1 | 60 ± 1 | -8 ± 1 | addition |
| O[C@@]1(C[C@]2(F)CO2)C=CCO1 | 61 ± 1 | -10 ± 1 | addition |
| C[C@@]1(F)O[C@H]1[C@@H]1C=C[C@@H](O)O1 | 62 ± 1 | -11 ± 1 | addition |
| C[C@@]1(F)OC[C@H]2C=C[C@]1(O)O2 | 64 ± 1 | -31 ± 1 |  |
| O[C@@H]1C=C[C@@H](C[C@]2(F)CO2)O1 | 67 ± 1 | -9 ± 1 | addition |

* * *

From N/C(=N/O)C(S)=C=O

| product | barrier (kcal/mol) | reaction energy (kcal/mol) | kind |
|---|---|---|---|
| Nc1[nH]oc(=O)c1S | 31 ± 1 | -23 ± 1 |  |
| Nc1noc(O)c1S | 39 ± 1 | -21 ± 1 |  |
| N/C(N=O)=C(\S)C=O | 42 ± 1 | 9 ± 1 | [1,5] hydrogen shift |
| NC1=NOC(=O)C1S | 46 ± 1 | -23 ± 1 |  |
| N=C(NO)C(S)=C=O | 50 ± 1 | 8 ± 1 | [1,3] hydrogen shift |
| N[C@@]1(N=O)C(=O)[C@H]1S | 59 ± 1 | 47 ± 1 |  |
| N/C(=N/O)C(=S)C=O | 66 ± 2 | 8 ± 1 | [1,3] hydrogen shift |